Reactions found by calculation (gas phase, no zero-point energy; relative to separate molecules; ±0.8 kcal/mol)

C1=[CH:1]OP[CH2:2]1.CB1C/[C:3]1=[CH:4]/Br → CB1C[C@H:3]1[C@@H:4](Br)[C@@H:1]1C=[CH:2]PO1 (addition): broken C2–H5; formed C1–C4, H5–C3; barrier 32.4 kcal/mol; ΔE = -29.4 kcal/mol